Calculated reactions (electronic energies, gas phase)

**CCC(=O)[C@H]1N[C@@H]1C=O**

| product | barrier (kcal/mol) |
|---|---|
| CCC(=O)/C=[NH+]/C=C\[O-] | 37.7 ± 0.7 |
| CCC(=O)/C=N/C=C\O | 57.3 ± 0.6 |
| CCC(=O)[C@@H]1[C@@H]2[C@@H](O)N21 | 61.1 ± 0.7 |
| CCC(=O)C(=N)/C=C\O | 64.5 ± 2.1 |
| CC/C(O)=C/C(=N)C=O | 68.2 ± 2.1 |